Isomers by computed energy, kcal/mol (electronic energies, gas phase; best shapes found; ±0.5 kcal/mol)

isomer,energy
CCC(CC)[SiH2]C,0
CCC(CC)C[SiH3],8
CCC(C)([SiH3])CC,10

isomer,energy
C=C=NC=S,0
C#C/N=C\S,8
S=CN1C=C1,48

isomer,energy
CC(F)SSC(C)(C)O,0
CC(F)OC(C)(C)SS,2
CC(F)OC(C)(C)[SH]=S,22

isomer,energy
[N-]=[N+]=NC1CCCO1,0
[N-]=[N+]=N/C=C/CCO,14
N=NN=C=CCCO,37

isomer,energy
CN(C)C1C=NN=N1,0
CN(C)/C=C/N=[N+]=[N-],4
CN(C)[C@H]1[C@@H]2N=NN21,44

isomer,energy
O=C=NCS,0
C=NC(=O)S,10
O=C/N=C/S,12